[1,3] hydrogen shift: 10 computed examples (gas phase, no zero-point energy; closed-shell steps only; machine-learned potential)

barrier, reaction energy in kcal/mol
- C=C=C(P)N(C)CCC → C=[C-]C(=P)[NH+](C)CCC: 42.5 ± 0.6, 32.6 ± 0.6
- C=C(C)NOC(=O)NSCS → CC(C)=NOC(=O)NSCS: 58.9 ± 0.8, -10.3 ± 0.8
- COCC(=S)CCS → COCC([S-])CC=[SH+]: 63.6 ± 0.6, 46.5 ± 2.1
- CNSC(F)C(C)=O → CNS/C(F)=C(/C)O: 64.7 ± 0.6, 7.3 ± 0.6
- O=[N+]([O-])[C@@H]1CN1[C@@H]1CO1 → [O-]/[N+](O)=C1/CN1C1CO1: 71.4 ± 0.6, 31.0 ± 0.6
- CCCC/C(C)=C/N → CCCCC(C)C=N: 71.8 ± 0.6, -0.2 ± 0.6
- COC(C#CF)OC → COC(=C=CF)OC: 72.7 ± 0.6, -17.4 ± 0.6
- CSC(Cl)C(=N)N → CS/C(Cl)=C(/[NH-])[NH3+]: 73.3 ± 0.5, 41.3 ± 0.5
- NCC1OCCCO1 → [NH3+]C[C-]1OCCCO1: 80.4 ± 0.6, 72.5 ± 0.6
- C#CC1CN1c1ccc(N)cc1 → C#CC1CN1C1=CCC(=N)C=C1: 82.2 ± 0.8, 26.1 ± 0.9